Easiest reactions found, calculated (gas phase, electronic energies; products apart)

From C=NSC1=CC(C)(O)CC1=C
* C#N.C=C1CC(C)(O)CC1=S, Ea = 36.1 ± 0.8 kcal/mol, reaction energy -3.6 ± 0.8 kcal/mol
* C=C1C[C@](C)(O)[C@@H]2CN=[S+][C-]12, Ea = 41.4 ± 0.8 kcal/mol, reaction energy +9.8 ± 0.8 kcal/mol
* C=NSC1=CC(=C)CC1=C.O, Ea = 64.1 ± 0.8 kcal/mol, reaction energy +11.0 ± 0.8 kcal/mol

* * *

From C=C1CO[C@H](S)[C@@]1(N)S
* C=C1CO[C@H](S)[C@@]1([NH3+])[S-], Ea = 29.0 ± 0.6 kcal/mol, reaction energy +15.7 ± 0.6 kcal/mol
* C=C(CO)C(N)(S)C=S, Ea = 36.2 ± 0.6 kcal/mol, reaction energy +7.7 ± 0.6 kcal/mol
* C/C(COC=S)=C(\N)S, Ea = 43.6 ± 0.6 kcal/mol, reaction energy -1.5 ± 0.7 kcal/mol
* N[C@@]12C[C@]1(S)CO[C@@H]2S, Ea = 54.5 ± 2.1 kcal/mol, reaction energy +4.2 ± 0.6 kcal/mol
* C=C(CS)C(N)(S)C=O, Ea = 59.0 ± 0.7 kcal/mol, reaction energy +1.7 ± 0.6 kcal/mol
* C[C@@]12CO[C@H](S)[C@]1(S)N2, Ea = 75.0 ± 0.6 kcal/mol, reaction energy +5.1 ± 0.6 kcal/mol

* * *

From CC[C@@](C)(N)[C@@](F)(P)CC
* CCC(=P)C(C)(N)CC.F, Ea = 48.8 ± 0.7 kcal/mol, reaction energy +9.4 ± 0.7 kcal/mol
* CCC(C)=N.CCC(F)P, Ea = 79.8 ± 0.7 kcal/mol, reaction energy +16.2 ± 0.7 kcal/mol
* C.CCC(=N)C(F)(P)CC, Ea = 83.1 ± 2.1 kcal/mol, reaction energy +12.4 ± 0.7 kcal/mol